Easiest computed reactions found for COS(C)(=O)=O, by partner (electronic energies, gas phase; relative to separate molecules; products in contact; closed-shell steps only; ±0.6 kcal/mol)

- hydroxyborane → BOS(C)(=O)(O)OC (barrier 40.5 kcal/mol, reaction energy 39.2 kcal/mol)
- methanol → COS(C)(=O)(O)OC (barrier 41.6 kcal/mol, reaction energy 36.2 kcal/mol)
- methanethiol → COS(C)(=O)(O)SC (barrier 43.3 kcal/mol, reaction energy 42.0 kcal/mol)
- methyl hydroperoxide → COOS(C)(=O)(O)OC (barrier 43.5 kcal/mol, reaction energy 33.2 kcal/mol)
- hydrazine → CS(=O)(=O)[O-].C[NH2+]N (barrier 50.2 kcal/mol, reaction energy -25.6 kcal/mol)
- 1,3-butadiene → C=CC(C)OS(=C)(=O)OC (barrier 61.4 kcal/mol, reaction energy 33.7 kcal/mol)